Calculated reactions and barriers (gas phase, electronic energies; relative to separate molecules; from a machine-learned potential)

C/[N:1]=C/C=[CH2:2].C=C[CH:4]=[CH2:3] → C=C[CH:4]1[N:1](C)C=C[CH2:2][CH2:3]1 ([4+2] cycloaddition): formed N1-C4, C2-C3; activation energy 101 ± 3 kJ/mol   energy change -137 ± 3 kJ/mol

C=C/[CH:1]=N/[CH3:2].C=C[CH:4]=[CH2:3] → C=C[CH:1](N=[CH2:2])[CH2:3][CH2:4]C=C (addition): broken C2-H5; formed C1-C3, H5-C4; activation energy 154 ± 3 kJ/mol   energy change -61 ± 3 kJ/mol

C/N=C/[CH:1]=[CH2:2].C=[CH:3]C=[CH2:4] → C=[C:3]=C[CH2:4][CH:1](/C=N/C)[CH3:2] (addition): broken C3-H5; formed C1-C4, C2-H5; activation energy 191 ± 3 kJ/mol   energy change -36 ± 3 kJ/mol

C/N=[CH:1]/C=[CH2:2].C=C[CH:3]=[CH2:4] → C=C[CH:3]([CH2:2]C=[C:1]=NC)[CH3:4] (addition): broken C1-H5; formed C2-C3, H5-C4; activation energy 202 ± 3 kJ/mol   energy change -50 ± 3 kJ/mol

C=C/[CH:1]=[N:2]/C.C=[CH:4]C=[CH2:3] → C=C[CH:1]([NH:2]C)[CH2:3]C=[C:4]=C (addition): broken C4-H5; formed C1-C3, N2-H5; activation energy 212 ± 9 kJ/mol   energy change -1 ± 3 kJ/mol